Loss of hydrogen, calculated barrier and reaction energy (gas phase, electronic energies; products apart, ions in contact; closed-shell steps only; ±0.5 kcal/mol)

(barrier, reaction energy; kcal/mol)
CC1=C(O)N(C)CS1 | C=C1SCN(C)C1=O.[H][H] | 56 | 7
COC(OC(N)=O)[SiH2]C | CO[C@@H]1OC(=O)N[Si@H]1C.[H][H] | 60 | 0
N/C=C1\COC(=S)O1 | N=Cc1coc(=S)o1.[H][H] | 63 | 29
CC(=C=N)NN | C=C(C#N)NN.[H][H] | 63 | 7
C/C(S)=C(\C)CO | C=C(CO)C(C)=S.[H][H] | 76 | 30
CC/C=C(/C)C[SiH3] | CC1=CC(C)[SiH2]C1.[H][H] | 79 | 12
CN(C)CC(=[NH2+])O[B-](F)(F)F | C=[N+](C)/C=C(\N)O[B-](F)(F)F.[H][H] | 80 | 55
[NH2+]=C(O)CO | NC(=O)C=[OH+].[H][H] | 93 | 56
NN(CF)CCO | NN(CF)CC=O.[H][H] | 95 | 29